Calculated reaction energies (electronic energies, gas phase; products apart; ±0.8 kcal/mol)

CCC(F)(CC[NH:2]C)C(Cl)=[CH2:1] → CCC1(F)CC[NH+:2](C)[CH2:1][C-]1Cl (ring closure (ring of 6)): formed C1-N2; ΔE +39.7 kcal/mol

C=C(Cl)[C:1](CCNC)([F:2])[CH2:3]C → C=C(Cl)/[C:1](CCNC)=[CH:3]\C.[FH:2] (loss of hydrogen fluoride): broken C1-F2, C3-H4; formed F2-H4; ΔE +14.7 kcal/mol

CNCCC(F)(C[CH3:3])[C:2](Cl)=[CH2:1] → CNCC[C@@]1(F)C[CH2:3][CH2:1][C@H:2]1Cl (rearrangement): broken C3-H4; formed C1-C3, C2-H4; ΔE -18.1 kcal/mol